Computed reactions, easiest found (gas phase, electronic energies; reactants and products apart; machine-learned potential)

reaction, barrier, reaction energy (kcal/mol)
C#CC(N)CCN -> C=C=CN.C=CN | 54 ± 1 | 17 ± 1
C#CC(N)CCN -> NCCC1[C-]=C[NH2+]1 | 60 ± 1 | 57 ± 1
C#CC(N)CCN -> NC1=CCC(N)C1 | 67 ± 2 | -37 ± 1
C#CC(N)CCN -> C#C.N=CCCN | 70 ± 1 | 20 ± 1
C#CC(N)CCN -> C#CC(N)C=C.N | 72 ± 1 | 15 ± 1
C#CC(N)CCN -> NC1C=CNCC1 | 84 ± 2 | -34 ± 1
O=C1CC(CO)S1 -> O=C1CC(S)CO1 | 40 ± 1 | -11 ± 1
O=C1CC(CO)S1 -> C=CCO.O=C=S | 48 ± 1 | 5 ± 1
O=C1CC(CO)S1 -> C=C=O.OCC=S | 55 ± 1 | 40 ± 1
O=C1CC(CO)S1 -> O=C=CC(S)CO | 66 ± 1 | 19 ± 1
O=C1CC(CO)S1 -> O=C1CC(O)CS1 | 66 ± 1 | -13 ± 1
O=C1CC(CO)S1 -> O=C1CCC(O)S1 | 67 ± 1 | -14 ± 1
O=C1CC(CO)S1 -> O=CCC(=S)CO | 75 ± 1 | 16 ± 1
C=C/N=C\SC.CC(F)[SiH2]N -> C=CN[C@@H](N[SiH2][C@@H](C)F)SC | 46 ± 1 | -13 ± 1
C=C/N=C\SC.CC(F)[SiH2]N -> CSC/N=C/C[Si@@H](N)[C@@H](C)F | 48 ± 1 | -31 ± 1
C=C/N=C\SC.CC(F)[SiH2]N -> C/C=N/[C@@H](N[SiH2][C@H](C)F)SC | 56 ± 1 | -16 ± 1
CC(=O)C(=S)C#N -> CC12O[S+]1[C-]2C#N | 44 ± 2 | 20 ± 1
CC(=O)C(=S)C#N -> C=C([O-])C(=[SH+])C#N | 58 ± 2 | 45 ± 2
CC(=O)C(=S)C#N -> C=C(O)C(=S)C#N | 71 ± 1 | 1 ± 1
CC(=O)C(=S)C#N -> C=C=O.N=C=C=S | 77 ± 2 | 61 ± 2